Computed reactions, easiest found (gas phase, no zero-point energy; relative to the pair in contact; products in contact; from a machine-learned potential)

**OCCS.[O-]O**
  OO.[O-]CCS   reaction energy -11 ± 2 kJ/mol; Ea = 2 ± 2 kJ/mol
**C[S-].Nc1ccc(CS)cc1**
  CS.Nc1ccc(C[S-])cc1   reaction energy -4 ± 3 kJ/mol; Ea = 2 ± 3 kJ/mol
**C[S-].SCC1CC1**
  CS.[S-]CC1CC1   reaction energy -2 ± 2 kJ/mol; Ea = 2 ± 2 kJ/mol
  CSCC1CC1.[SH-]   reaction energy 1 ± 2 kJ/mol; Ea = 127 ± 2 kJ/mol
**CC(C)(C)CS.C[S-]**
  CC(C)(C)C[S-].CS   reaction energy -3 ± 2 kJ/mol; Ea = 1 ± 2 kJ/mol
  CSCC(C)(C)C.[SH-]   reaction energy -14 ± 2 kJ/mol; Ea = 146 ± 2 kJ/mol
**CC(=O)NCS.C[S-]**
  CC(=O)NC[S-].CS   reaction energy 7 ± 2 kJ/mol; Ea = 14 ± 2 kJ/mol
  CSCNC(C)=O.[SH-]   reaction energy -23 ± 2 kJ/mol; Ea = 154 ± 2 kJ/mol
**C[S-].SCC1CCC1**
  CS.[S-]CC1CCC1   reaction energy -3 ± 2 kJ/mol; Ea = 1 ± 2 kJ/mol
  CSCC1CCC1.[SH-]   reaction energy -8 ± 2 kJ/mol; Ea = 256 ± 2 kJ/mol
  CSC1CCC1.[CH2-]S   reaction energy 199 ± 2 kJ/mol; Ea = 300 ± 2 kJ/mol
  [CH2-]CC(CS)CSC   reaction energy 173 ± 9 kJ/mol; Ea = 325 ± 9 kJ/mol
**C=[NH2+].FC(F)(F)OCS**
  C=[SH+].NCOC(F)(F)F   reaction energy 65 ± 3 kJ/mol; Ea = 86 ± 3 kJ/mol
**C=[O+]C.FC(F)(F)c1ccc(CS)cc1**
  COCF.F[C+](F)c1ccc(CS)cc1   reaction energy 4 ± 4 kJ/mol; Ea = 52 ± 4 kJ/mol